Loss of acetone: 6 computed examples (electronic energies, gas phase; products apart, ions in contact; closed-shell steps only)

(reaction energy; kcal/mol)
CC(C)(C)O[N+](=O)c1ccco1 | C/[O+]=N\c1ccco1.CC(C)=O | -8.7 ± 0.8
C=CCC(C)(N)OC(=C)C | C=CCC(=C)N.CC(C)=O | 4.2 ± 0.7
C=CCC(C)(N)OC(=C)C | C=CCC(C)=N.CC(C)=O | 1.0 ± 0.7
C=C(C)CC(C)(C)O | C=C(C)C.CC(C)=O | 9.9 ± 0.3
COCC(C)(C)C(C)(C)O | CC(C)=O.COCC(C)C | 10.8 ± 0.4
CC(C)(O)C(C)(C)NC=O | CC(C)=O.CC(C)NC=O | 11.8 ± 0.7